Computed activation energies (electronic energies, gas phase; ±2 kJ/mol)

Reactant: CCC(O)CC#CBr
Product: C=C=CBr.CCC=O
Barrier: 191 kJ/mol

Reactant: CCC(O)CC#CBr
Product: C/C=C/O.C=C=CBr
Barrier: 247 kJ/mol

Reactant: CCC(O)CC#CBr
Product: CC/C=C\C#CBr.O
Barrier: 276 kJ/mol

Reactant: CCC(O)CC#CBr
Product: CCC1C/C(=C\Br)O1
Barrier: 304 kJ/mol

Reactant: CCC(O)CC#CBr
Product: CCC1CC(Br)=CO1
Barrier: 331 kJ/mol

Reactant: CCC(O)CC#CBr
Product: CC#CBr.CCC=O
Barrier: 376 kJ/mol

Reactant: CCC(O)CC#CBr
Product: CC.O=CCC#CBr
Barrier: 380 kJ/mol

Reactant: C=C[C@H]1CC=N[C@H](F)O1
Product: C=CC1C=CN=CO1.F
Barrier: 212 kJ/mol

Reactant: C=C[C@H]1CC=N[C@H](F)O1
Product: C/C=C\C/C=N\C(=O)F
Barrier: 216 kJ/mol

Reactant: C=C[C@H]1CC=N[C@H](F)O1
Product: FC1=N[C@@H]2CC[C@@H](C2)O1
Barrier: 241 kJ/mol

Reactant: C=C[C@H]1CC=N[C@H](F)O1
Product: C[C@@H]1[C@H]2C[C@@H]1N=C(F)O2
Barrier: 242 kJ/mol

Reactant: C=C[C@H]1CC=N[C@H](F)O1
Product: C=CN1CC=COC1F
Barrier: 245 kJ/mol

Reactant: C=NC(C)(O)OPO
Product: CNC(C)(O)OP=O
Barrier: 88 kJ/mol

Reactant: C=NC(C)(O)OPO
Product: C/N=C(/C)O.O=PO
Barrier: 93 kJ/mol

Reactant: C=NC(C)(O)OPO
Product: C=NC(C)=O.OPO
Barrier: 163 kJ/mol

Reactant: C=NC(C)(O)OPO
Product: C=N.CC(=O)OPO
Barrier: 169 kJ/mol

Reactant: C=NC(C)(O)OPO
Product: C=NC(C)(O)O.O=P
Barrier: 191 kJ/mol

Reactant: C=NC(C)(O)OPO
Product: C/C(O)=N\COPO
Barrier: 194 kJ/mol